Lowest calculated barriers found (gas phase, electronic energies; relative to separate molecules; machine-learned potential, ±1 kcal/mol)

Start: C=CC=C.CN(C)/C=C/OC(F)(F)F

| product | barrier (kcal/mol) | reaction energy (kcal/mol) |
|---|---|---|
| CN(C)[C@H]1CC=CC[C@@H]1OC(F)(F)F | 21.6 | -41.2 |